Calculated barriers (electronic energies, gas phase; ±0.5 kcal/mol)

reaction, barrier (kcal/mol)
CCSC(F)(CN)CCOC >> CCS/C(=C\COC)CN.F  53
CCSC(F)(CN)CCOC >> CCNCC(F)(S)CCOC  76
C=[O+]CC1CCC1 >> C=[O+]C1CCCC1  13
C=[O+]CC1CCC1 >> C=[O+]C1(C)CCC1  22
C=[O+]CC1CCC1 >> COC[CH+]C1CC1  28
C=[O+]CC1CCC1 >> CC1C[CH+]COC1  37
C=[O+]CC1CCC1 >> CC1[CH+]CCOC1  39